Dissociation, calculated reaction energy and barrier (electronic energies, gas phase; products in contact; machine-learned potential, ±0.03 eV)

(reaction energy, barrier; eV)
N#C/C([O-])=C/COC(F)(F)F | C=CC(=O)C#N.[O-]C(F)(F)F | -0.10 | 0.19
CCC(Cl)(NC)NS | CC/C(NC)=[NH+]/S.[Cl-] | -0.02 | 0.51
C=C(C)C(C)(Cl)NC | C=C(C)/C(C)=[NH+]/C.[Cl-] | +0.11 | 0.58
CC1=NNC(Br)N(O)C1 | CC1=NNC=[N+](O)C1.[Br-] | +0.42 | 0.65
C=CC(NC)(OC=S)SN | C=C/C(=[NH+]\C)SN.O=C[S-] | -0.29 | 0.66
CC1CC(Cl)=C=CN1 | CC1CC#CC=[NH+]1.[Cl-] | +2.11 | 2.17